Easiest reactions found, calculated (gas phase, electronic energies; reactants and products apart; closed-shell steps only; machine-learned potential)

reaction, barrier, reaction energy (kcal/mol)
C=NN(C)C(=O)/C(C)=C/C -> CC1=C([O-])[N+](C)=NCC1C | 40.4 ± 0.7 | 16.3 ± 2.1
C=NN(C)C(=O)/C(C)=C/C -> C#N.C/C=C(C)/C(O)=N\C | 50.8 ± 0.7 | -1.1 ± 0.7
C=NN(C)C(=O)/C(C)=C/C -> [CH]NN(C)C(=O)/C(C)=C/C | 84.0 ± 0.7 | 43.9 ± 0.7
BOC(=C=C(F)C#C)OC -> C#C/C(F)=C1\[BH2-]O\C1=[O+]\C | 11.9 ± 0.7 | -9.0 ± 0.7
BOC(=C=C(F)C#C)OC -> BOC(=O)/C(C)=C(/F)C#C | 57.5 ± 0.7 | -49.0 ± 0.7
BOC(=C=C(F)C#C)OC -> BOC#CC(F)C#C.C=O | 63.2 ± 0.7 | 30.3 ± 0.7
BOC(=C=C(F)C#C)OC -> BOC=C=C(F)C#COC | 74.2 ± 0.7 | 12.4 ± 0.7
C=C[SiH](C)S.CSC1N=N1 -> CSC1NN1C/C=[Si](/C)S | 37.0 ± 0.7 | 10.1 ± 0.7
C=C[SiH](C)S.CSC1N=N1 -> CSC1=NN1CC[SiH](C)S | 38.4 ± 0.7 | -10.1 ± 0.7
CCC1(N)C=C1.NC1=CC1(O)O -> CC[C@@]1(N)C[C@H]1[C@H]1C(=N)C1(O)O | 26.0 ± 0.8 | -52.2 ± 0.9
N=CC(F)F.[CH2-][S+](C)C -> C.CSCC(F)(F)C=N | 50.9 ± 2.1 | -59.2 ± 0.7
C=C(C)NNC -> C=N.CC(C)=N | 39.7 ± 0.5 | -9.6 ± 0.4
C=C(C)NNC -> CNN=C(C)C | 54.8 ± 0.4 | -11.2 ± 0.5
C=C(C)NNC -> CNCC(C)=N | 55.2 ± 2.0 | -24.3 ± 0.4
C=C(C)NNC -> C=C([CH2-])[NH2+]NC | 75.6 ± 0.4 | 60.1 ± 0.4
C/C(N)=C/NO.O=C=C1C=NO1 -> CC(=N)/C=[NH+]/[O-].O=CC1=CNO1 | 38.5 ± 0.9 | -9.2 ± 0.8
C=C(O)CN(C)CBr -> C=C(C)O.C=NCBr | 61.2 ± 0.6 | 18.9 ± 0.6
C=C(O)CN(C)CBr -> CC(=O)CN(C)CBr | 63.4 ± 0.6 | -9.0 ± 0.6
C=C(O)CN(C)CBr -> C/N=C\Br.C=C(C)O | 64.1 ± 0.6 | 15.7 ± 0.6
C=C(O)CN(C)CBr -> C/N=C/Br.C=C(C)O | 65.6 ± 0.6 | 19.0 ± 0.6
C=C(O)CN(C)CBr -> C#CCN(C)CBr.O | 94.0 ± 0.6 | 33.1 ± 0.6
C=C(O)CN(C)CBr -> C=C=O.CN(C)CBr | 99.4 ± 0.6 | 17.9 ± 0.6
C=CC(=[OH+])[BH2-]Cl.CCCC(=N)O -> CC([BH2-]Cl)C#[O+].CCCC(N)=O | 19.3 ± 0.8 | -21.2 ± 0.8
C[C@@H]1C[C@@]1(/N=C/O)C(F)=C=O -> C[C@@H]1C[C@@]1(NC=O)C(F)=C=O | 36.4 ± 0.8 | -10.8 ± 0.8
CN(O)CCCO -> C=NCCCO.O | 59.2 ± 0.5 | -23.2 ± 0.5
CN(O)CCCO -> C/N=C/CCO.O | 60.0 ± 0.5 | -27.7 ± 0.5
CN(O)CCCO -> C=CCN(C)O.O | 71.1 ± 0.5 | 13.2 ± 0.5
CN(O)CCCO -> C=O.CCN(C)O | 93.3 ± 0.5 | 18.1 ± 0.5
CN(O)CCCO -> CCCO.CN=O | 107.9 ± 0.5 | 22.1 ± 0.5
ClC1(CBr)CO1.FC1CNC1=S -> O[C@@](Cl)(CBr)CN1C[C@@H](F)C1=S | 41.3 ± 0.9 | -42.8 ± 0.8